[3,3] sigmatropic shift, calculated reaction energy and barrier (gas phase, no zero-point energy; closed-shell steps only; from a machine-learned potential)

(reaction energy, barrier; eV)
C=C=NC1(C=C)OCCC1=O → N#CCC/C=C1\OCCC1=O: -1.56 ± 0.03, 0.66 ± 0.03
CC1(C#CO)CC1=N → C=C1NC(O)=C=C1C: -1.33 ± 0.02, 1.87 ± 0.09
C=C(c1ccco1)C1CC1 → O=CC1C=C=C(C2CC2)C1: 2.76 ± 0.09, 4.03 ± 0.02
C#CC(=C)CC(C)=O → C=C=C=COC(=C)C: 1.26 ± 0.01, 2.40 ± 0.02
CC1=C(C(C)C)CC1CN=N → C=NNC1(C(C)C)CC=C1C: 0.22 ± 0.03, 1.86 ± 0.03
C=COC(C)(C)/C(C)=C\C → CC(C)=C(C)C(C)CC=O: -0.67 ± 0.02, 1.51 ± 0.02
C=C1OCC2=C(N)C2O1 → NC12C=C1COC(=O)C2: -0.93 ± 0.03, 1.31 ± 0.03
S=C1OC2CC=C12 → O=C1SC2CC=C12: -1.41 ± 0.02, 0.82 ± 0.02
N#CN1CS/C(=C\Cl)N1 → N=C1SCN=C=NC1Cl: -0.43 ± 0.03, 1.33 ± 0.03
C=C[C@](C)(P)[C@@](C)(C=C)CBr → C/C(P)=C\CC/C=C(\C)CBr: -0.44 ± 0.03, 1.84 ± 0.04
C=C=CSCC(=O)Cl → C=C(Cl)OC(=C)C=S: 0.52 ± 0.02, 1.71 ± 0.02
C=CC(C)(C)CC(=C)F → C=C(F)CCC=C(C)C: -0.13 ± 0.03, 1.54 ± 0.03